Lowest calculated barriers found (gas phase, electronic energies; reactants and products apart; closed-shell steps only; machine-learned potential)

CCO/C(C)=C\C(C)O

| product | barrier (kcal/mol) | reaction energy (kcal/mol) |
|---|---|---|
| C=C/C=C(/C)OCC.O | 69 ± 1 | +11 ± 1 |
| CC=C=C(C)OCC.O | 78 ± 1 | +24 ± 1 |
| CCO[C@H](C)[C@H]1O[C@@H]1C | 79 ± 1 | +11 ± 1 |
| CCO[C@H](C)[C@H]1O[C@H]1C | 80 ± 1 | +13 ± 1 |
| C.CCO/C(C)=C\C=O | 88 ± 1 | +7 ± 1 |

C=C(ON[C@H](C)S)[C@H](C)Cl

| product | barrier (kcal/mol) | reaction energy (kcal/mol) |
|---|---|---|
| CC(=N)S.CC(=O)C(C)Cl | 30 ± 1 | -37 ± 1 |

C=C=CC=O

| product | barrier (kcal/mol) | reaction energy (kcal/mol) |
|---|---|---|
| C=C1C=CO1 | 43 ± 1 | +16 ± 1 |
| C#C/C=C\O | 44 ± 1 | +6 ± 1 |
| C#CC.[C-]#[O+] | 47 ± 1 | +2 ± 1 |
| C=C=C=CO | 66 ± 1 | +19 ± 1 |

CC1=NCCNC1=O

| product | barrier (kcal/mol) | reaction energy (kcal/mol) |
|---|---|---|
| CC1=NCCN=C1O | 47 ± 1 | +10 ± 1 |
| CC1=C([O-])[NH2+]CC=N1 | 67 ± 1 | +41 ± 1 |
| CC1=C([O-])[NH+]=CCN1 | 69 ± 1 | +43 ± 1 |
| C=N.C=NC(C)=C=O | 81 ± 1 | +68 ± 1 |
| C/C(C=O)=N/CC=N | 86 ± 1 | +37 ± 1 |
| CC1=C(O)NCC=N1 | 90 ± 1 | +23 ± 1 |
| C=NC(=O)C(C)N=C | 96 ± 1 | +34 ± 1 |

OCCC(F)C(=C=S)CF

| product | barrier (kcal/mol) | reaction energy (kcal/mol) |
|---|---|---|
| O=CCC(F)/C(=C/S)CF | 39 ± 1 | -12 ± 1 |
| [OH+]=CCC(F)/C(=C/[S-])CF | 46 ± 2 | +38 ± 2 |
| FC[C@H]1C(=S)OCC[C@H]1F | 48 ± 1 | -25 ± 1 |
| FC[C@]1(C=S)OCC[C@H]1F | 59 ± 1 | -11 ± 1 |
| FCC#CS.OC/C=C\F | 60 ± 1 | +42 ± 1 |
| FC[C@]1(C=S)OCC[C@@H]1F | 63 ± 1 | -11 ± 1 |
| C=CC(F)C(=C=S)CF.O | 67 ± 1 | +12 ± 1 |
| C=O.CC(F)C(=C=S)CF | 95 ± 1 | +17 ± 1 |

BrCC1C=CS1.CB1CCC1

| product | barrier (kcal/mol) | reaction energy (kcal/mol) |
|---|---|---|
| C1CC1.CB1C=CC(CBr)S1 | 46 ± 1 | -47 ± 1 |